Substituent effects on [R]CC(=O)C=[N+]=[N-], computed (gas phase, no zero-point energy; closed-shell steps only; lowest routes found; machine-learned potential, ±0.6 kcal/mol)

R = ethyl: CCCC(=O)C=[N+]=[N-] → CCC1NN=CC1=O

R,barrier / kcal/mol,reaction energy / kcal/mol
isopropenyl,51.1,-8.5
4-methylphenyl,51.6,-6.7
4-fluorophenyl,51.7,-6.8
dimethylphosphino,52.8,-6.8
trimethylsilyl,54.0,-6.9
phenoxy,55.0,-4.9
ethyl,55.3,-8.5
propynyl,55.3,-4.0
dihydroxyboryl,55.8,-9.2
2-furyl,56.1,-5.1
allyl,56.3,-7.9
carbamoyl,57.2,-8.8
formyl,57.7,-7.6
methoxymethyl,57.7,-7.9
propargyl,58.1,-8.8
methylthio,58.2,-5.8
acetyl,58.6,-8.3
aminomethyl,58.8,-6.9
carboxymethyl,59.6,-7.7
chloromethyl,59.9,-7.0
chloro,60.0,-5.3
hydroxymethyl,60.1,-6.3
ethynyl,60.2,-2.5
trifluoromethoxy,60.3,-4.8
methylsulfinyl,62.7,-5.0
difluoromethyl,62.7,-4.3
trifluoromethyl,63.9,-3.6
methylsulfonyl,64.4,-4.5